Ring closure (ring of 6), calculated reaction energy and barrier (gas phase, electronic energies; closed-shell steps only; ±0.7 kcal/mol)

(reaction energy, barrier; kcal/mol)
O=C/C=C(/O)C(=C=S)C(=S)Cl>>Oc1ccoc(=S)c1C(=S)Cl  -17.2  8.6
C=C=C/C(N)=C\CN>>C=C1[CH-]C(N)=CC[NH2+]1  10.7  24.5
C=NC(=C=CN)N(C)C>>CN(C)C1=C=C[NH2+]C[N-]1  20.6  31.2
C=NC(=C)C#C/C=N/OC>>C=NC1=C=C=CN(OC)C1  51.2  64.9
C=C(S)C#CC#CC>>CC1=C=C=C=C(S)C1  56.5  71.8